Computed reactions, easiest found (gas phase, electronic energies; closed-shell steps only; from a machine-learned potential, ±0.5 kcal/mol)

reaction, reaction energy, barrier (kcal/mol)
ClC1=NNCO1>>ClC1[N-][NH+]=CO1,13,62